Calculated reaction path (gas phase, no zero-point energy; machine-learned potential, ±0.7 kcal/mol)

CC/C(O)=C(C)/C(C)=N/O → CCC(=O)/C(C)=C(/C)NO ([1,5] hydrogen shift)

Start (Å)
C 0.843 0.748 -2.902
C 1.458 1.035 -1.532
C 0.991 0.056 -0.497
O 1.817 -1.003 -0.437
C -0.130 0.182 0.263
C -1.038 1.374 0.109
C -0.502 -0.823 1.266
C -1.654 -0.593 2.199
N 0.210 -1.899 1.352
O -0.216 -2.743 2.390
H 1.065 -0.273 -3.207
H -0.240 0.866 -2.876
H 1.243 1.425 -3.655
H 2.541 0.930 -1.591
H 1.249 2.057 -1.227
H 1.445 -1.635 0.217
H -0.681 2.044 -0.666
H -2.049 1.072 -0.172
H -1.117 1.950 1.032
H -1.277 -0.250 3.163
H -2.187 -1.524 2.376
H -2.341 0.151 1.814
H 0.382 -3.488 2.303

Saddle point (Å), 10 kcal/mol above the start
C 0.874 0.784 -2.862
C 1.500 1.036 -1.491
C 1.012 0.025 -0.484
O 1.761 -1.010 -0.341
C -0.183 0.191 0.231
C -1.089 1.379 0.038
C -0.509 -0.781 1.211
C -1.655 -0.634 2.159
N 0.268 -1.838 1.300
O 0.086 -2.657 2.419
H 1.093 -0.231 -3.194
H -0.209 0.900 -2.828
H 1.268 1.478 -3.602
H 2.580 0.918 -1.551
H 1.291 2.053 -1.162
H 1.186 -1.711 0.608
H -0.720 2.027 -0.752
H -2.098 1.078 -0.251
H -1.176 1.988 0.939
H -1.289 -0.288 3.127
H -2.136 -1.595 2.321
H -2.377 0.083 1.786
H 0.334 -3.530 2.100

Product (Å), +6 kcal/mol from the start
C 0.861 0.928 -2.851
C 1.522 1.118 -1.485
C 1.107 0.013 -0.536
O 1.861 -0.965 -0.440
C -0.143 0.118 0.204
C -1.071 1.294 -0.008
C -0.463 -0.828 1.149
C -1.657 -0.708 2.043
N 0.267 -1.973 1.301
O 0.237 -2.523 2.601
H 1.119 -0.048 -3.259
H -0.224 0.988 -2.783
H 1.199 1.691 -3.551
H 2.603 1.042 -1.586
H 1.288 2.102 -1.080
H 1.206 -1.926 0.906
H -0.722 1.936 -0.809
H -2.075 0.967 -0.282
H -1.162 1.914 0.885
H -1.347 -0.413 3.044
H -2.159 -1.669 2.133
H -2.358 0.026 1.665
H -0.081 -3.419 2.460

Changing bonds at start, saddle and product (Å; atoms numbered as listed): O4–H16 0.98, 1.31, 1.78; N9–H16 1.70, 1.16, 1.02